Calculated start, saddle point and product (electronic energies, gas phase; from a machine-learned potential, ±0.6 kcal/mol)

C/C=C/C(=C=O)CN → CC1C=C(CN)C1=O (ring closure (ring of 4))

Reactant (Å):
C 0.74 1.62 2.31
C 0.52 1.28 0.87
C -0.27 0.28 0.46
C -0.58 -0.05 -0.94
C -0.69 0.91 -1.83
O -0.82 1.76 -2.62
C -0.73 -1.48 -1.36
N 0.58 -2.13 -1.46
H 0.42 2.64 2.52
H 0.19 0.95 2.96
H 1.80 1.56 2.57
H 1.04 1.88 0.13
H -0.76 -0.35 1.20
H -1.21 -1.54 -2.34
H -1.40 -1.97 -0.64
H 0.47 -3.13 -1.56
H 1.09 -1.98 -0.60

Transition state (Å), 27.8 kcal/mol above it:
C 0.38 2.14 1.93
C 0.57 1.14 0.82
C -0.10 -0.10 0.77
C -0.42 -0.37 -0.57
C -0.39 0.96 -1.01
O -0.82 1.83 -1.67
C -0.64 -1.63 -1.33
N 0.63 -2.23 -1.73
H -0.01 3.08 1.53
H -0.35 1.77 2.66
H 1.31 2.37 2.44
H 1.49 1.21 0.25
H -0.48 -0.66 1.62
H -1.22 -1.42 -2.22
H -1.25 -2.29 -0.69
H 0.47 -3.10 -2.21
H 1.19 -2.44 -0.91

Product (Å), at -0.3 kcal/mol:
C -0.01 2.29 1.51
C 0.70 1.23 0.69
C 0.35 -0.23 0.94
C -0.15 -0.49 -0.28
C 0.08 0.92 -0.70
O -0.17 1.60 -1.66
C -0.71 -1.69 -0.96
N 0.28 -2.22 -1.90
H 0.14 3.27 1.07
H -1.08 2.09 1.54
H 0.36 2.31 2.54
H 1.78 1.42 0.64
H 0.47 -0.85 1.82
H -1.59 -1.39 -1.54
H -1.04 -2.41 -0.20
H -0.12 -2.97 -2.45
H 1.07 -2.60 -1.40

Bond lengths, start to saddle to product (Å; atoms in order): C2-C5 2.99, 2.08, 1.56


C=C1CCNC(=O)O1 → C=C1CCN=C(O)O1 ([1,3] hydrogen shift)

Reactant (Å):
C 2.05 -0.15 -1.10
C 0.89 -0.35 -0.50
C 0.59 -0.17 0.95
C -0.63 0.72 1.07
N -1.66 0.17 0.22
C -1.47 -0.54 -0.92
O -2.36 -0.95 -1.62
O -0.17 -0.81 -1.27
H 2.91 0.15 -0.52
H 2.16 -0.31 -2.16
H 1.45 0.27 1.45
H 0.37 -1.14 1.40
H -1.00 0.74 2.10
H -0.38 1.74 0.79
H -2.63 0.40 0.38

Transition state (Å), 47.6 kcal/mol above it:
C -1.67 1.00 -1.32
C -0.88 0.22 -0.59
C -0.68 0.27 0.89
C 0.81 0.31 1.23
N 1.47 -0.71 0.44
C 0.96 -1.17 -0.67
O 1.72 -2.06 -1.16
O -0.17 -0.79 -1.26
H -2.25 1.76 -0.85
H -1.74 0.86 -2.39
H -1.20 1.14 1.29
H -1.11 -0.63 1.33
H 1.23 1.29 1.02
H 0.97 0.10 2.29
H 2.29 -1.64 -0.05

Product (Å), at 12.7 kcal/mol:
C -1.67 0.96 -1.33
C -0.86 0.25 -0.55
C -0.73 0.32 0.93
C 0.75 0.40 1.28
N 1.51 -0.64 0.61
C 1.05 -1.08 -0.48
O 1.66 -2.03 -1.19
O -0.05 -0.71 -1.16
H -2.33 1.68 -0.89
H -1.67 0.81 -2.40
H -1.28 1.17 1.31
H -1.14 -0.59 1.37
H 1.16 1.38 1.00
H 0.89 0.29 2.36
H 2.46 -2.25 -0.68

Changing bonds at start, saddle and product (Å; atoms numbered as listed): N5-H15 1.00, 1.33, 2.27; O7-H15 2.43, 1.32, 0.96